Substituent effects on [R]CCBr with hydrogen fluoride, calculated (electronic energies, gas phase; relative to separate molecules; closed-shell steps only; lowest routes found)

R = fluoro: F.FCCBr → Br.FCCF

barrier, kJ/mol
F.FCCBr → Br.FCCF: 250 ± 2
CCBr.F → Br.CCF: 223 ± 1
CC#CCCBr.F → Br.CC#CCCF: 240 ± 2
F.O=C(O)CCBr → Br.O=C(O)CCF: 238 ± 2
CC(=O)CCBr.F → Br.CC(=O)CCF: 226 ± 2
F.FC(F)CCBr → Br.FCCC(F)F: 247 ± 2
F.FC(F)(F)OCCBr → Br.FCCOC(F)(F)F: 256 ± 3